Isomers by computed energy, kJ/mol (gas phase, no zero-point energy; best shapes found; from a machine-learned potential)

C=C1C(C=S)=CCC1C=O < C=C1C(=C=S)[C@@H]2C[C@H]1CO2 < C[C@@]12C(=C=S)[C@H]3OC[C@@H]1[C@H]32 < C=C(C=C=S)C1C[C]OC1 < C=C1C(C#[S+])=CCC1C[O-]
0, 49 ± 3, 157 ± 3, 253 ± 3, 311 ± 9

O=C(Cl)C1SC1=O < O=C(Cl)OC=C=S < O=C(Cl)C1OC1=S < S=C1O[C@@]2(Cl)O[C@@H]12
0, 65 ± 2, 81 ± 2, 202 ± 2